Loss of ketene, calculated reaction energy (electronic energies, gas phase; products apart; closed-shell steps only)

(reaction energy; kJ/mol)
C#COC(CBr)NN → C=C=O.N/N=C\CBr: -98 ± 2
C#COSC → C=C=O.C=S: -107 ± 1
C#CO[C@@](F)(CN)[C@@](C)(N)S → C=C=O.CC(N)(S)/C(F)=C/N: -63 ± 3
C#COC(C)=O → C=C=O.C=C=O: -2 ± 1
C#COC(N)(N)C=O → C=C=O.N=C(N)C=O: -114 ± 2
C#CNC(C)=O → C=C=N.C=C=O: 99 ± 2
C#CCC(C)=O → C=C=C.C=C=O: 113 ± 1
CC(=O)[C@@H](C)[C@@H]([BH2-]Cl)C=[NH2+] → C=C=O.CCC([BH2-]Cl)C=[NH2+]: 133 ± 3
CCC(S)(CC)C(C)=O → C=C=O.CCC(S)CC: 119 ± 3
CCC[C@@H](C)[C@@H](C)C(C)=O → C=C=O.CCCC(C)CC: 118 ± 2